Isomers by computed energy, kcal/mol (gas phase, no zero-point energy; best shapes found; machine-learned potential, ±0.6 kcal/mol)

CC#C/C(C)=C1/CC1C < CC=C=C(C)C1=C(C)C1 < CC(C)=C=C(C)C1=CC1
0.0, 12.3, 14.4

CN1NCC(O)N(S)N1 < CN1NCC(S)N(O)N1 < CN(N)NCC(S)N=O < CN1NCC([S-])[NH+](O)N1
0.0, 22.4, 29.8, 44.6

C=C=C(C=O)CNC=O < C=C=C(C=O)/C=N/CO < C=C=C(C=O)/C=N\CO < C=C=C(C=O)CN1CO1
0.0, 24.0, 27.5, 68.7

CC(=O)C(C=P)N(C)C < CN(C)[C@@H]1C(=O)C[C@@H]1P < CN(C)/C=C(\O)CC=P < C=C(O)C(C=P)N(C)C < CN(C)[C@@H]1C(O)=C[C@@H]1P
0.0, 2.3, 6.4, 10.0, 16.5